Lowest calculated barriers found (electronic energies, gas phase; reactants and products apart; closed-shell steps only; from a machine-learned potential)

{"reactant": "NC(=O)/C=C/Cl.OC1(F)CCN1", "reactions_kcal_mol": [{"product": "NC(=O)C[C@H](Cl)O[C@]1(F)CCN1", "reaction_energy": -17.8, "barrier": 51.3, "error": 0.8, "type": "addition"}]}

{"reactant": "COBOCC=C=C(N)N=O", "reactions_kcal_mol": [{"product": "COBOCC#C/C(N)=N\\O", "reaction_energy": -11.1, "barrier": 24.2, "error": 0.8, "type": "[1,5] hydrogen shift"}, {"product": "COBOC/C=C1\\ON=C1N", "reaction_energy": -17.6, "barrier": 28.3, "error": 0.8, "type": "ring closure (ring of 4)"}]}

{"reactant": "C=C(CN=O)NC", "reactions_kcal_mol": [{"product": "C[NH+]=C1CN([O-])C1", "reaction_energy": 31.5, "barrier": 32.4, "error": 0.5, "type": "ring closure (ring of 4)"}, {"product": "C=C(C[NH+]=O)[N-]C", "reaction_energy": 30.2, "barrier": 39.1, "error": 2.1, "type": "[1,4] hydrogen shift"}, {"product": "C=C=NC.C=NO", "reaction_energy": 16.4, "barrier": 46.4, "error": 0.5}, {"product": "C=C(/C=N/O)NC", "reaction_energy": -14.7, "barrier": 62.9, "error": 0.5, "type": "[1,3] hydrogen shift"}, {"product": "C/N=C(/C)CN=O", "reaction_energy": -0.4, "barrier": 64.8, "error": 0.5, "type": "[1,3] hydrogen shift"}]}

{"reactant": "OCC1CCOC1", "reactions_kcal_mol": [{"product": "C=C1CCOC1.O", "reaction_energy": 11.4, "barrier": 73.8, "error": 0.3, "type": "loss of water"}, {"product": "C=CC(CO)CO", "reaction_energy": 8.2, "barrier": 84.8, "error": 0.3}, {"product": "C=C(CO)CCO", "reaction_energy": 5.6, "barrier": 84.9, "error": 0.3}, {"product": "CC(CO)CC=O", "reaction_energy": -5.3, "barrier": 86.2, "error": 2.0}, {"product": "C1CCOC1.C=O", "reaction_energy": 20.0, "barrier": 94.1, "error": 0.4, "type": "loss of formaldehyde"}, {"product": "OC1CCCOC1", "reaction_energy": -5.6, "barrier": 98.8, "error": 0.3}, {"product": "OC1CCOCC1", "reaction_energy": -6.4, "barrier": 102.9, "error": 0.3}]}

{"reactant": "CC1(S)C=COCC1", "reactions_kcal_mol": [{"product": "CC1=CC(S)OCC1", "reaction_energy": 1.5, "barrier": 53.0, "error": 2.1, "type": "[1,3] shift of a group"}, {"product": "C=C1C=COCC1.S", "reaction_energy": 18.3, "barrier": 53.8, "error": 0.6, "type": "loss of hydrogen sulfide"}, {"product": "C=COCCC(C)=S", "reaction_energy": 18.3, "barrier": 54.9, "error": 2.1}, {"product": "CC1=CCOC=C1.S", "reaction_energy": 19.8, "barrier": 55.1, "error": 0.6, "type": "loss of hydrogen sulfide"}, {"product": "C[C@]12CCOC[C@H]1S2", "reaction_energy": 2.1, "barrier": 61.5, "error": 0.6}, {"product": "C[C@]1(S)CC[C@@H]1C=O", "reaction_energy": 8.9, "barrier": 75.8, "error": 2.1, "type": "[1,3] shift of a group"}, {"product": "C=CC(C)(S)CC=O", "reaction_energy": 9.4, "barrier": 77.2, "error": 0.6}, {"product": "C=CC(C)(S)/C=C\\O", "reaction_energy": 14.4, "barrier": 80.8, "error": 0.6}, {"product": "CCO/C=C\\C(C)=S", "reaction_energy": 13.9, "barrier": 81.3, "error": 0.6}, {"product": "SCC1C=COCC1", "reaction_energy": 2.8, "barrier": 83.5, "error": 0.6}, {"product": "C[C@H]1C=COC[C@H]1S", "reaction_energy": 2.3, "barrier": 83.7, "error": 0.6}]}

{"reactant": "C=CCC1=CS1.O[C@H]1CN[C@@H]1Cl", "reactions_kcal_mol": [{"product": "C=CC[C@H]1S[C@@H]1O[C@H]1CN[C@@H]1Cl", "reaction_energy": -47.6, "barrier": 40.3, "error": 0.8, "type": "addition"}]}

{"reactant": "C=C/C=C(/CO)CC=S", "reactions_kcal_mol": [{"product": "C/C=C\\C(=C\\C=S)CO", "reaction_energy": -2.6, "barrier": 37.5, "error": 0.6, "type": "[1,5] hydrogen shift"}, {"product": "C/C=C\\C(=C/C=S)CO", "reaction_energy": -3.6, "barrier": 37.5, "error": 0.6, "type": "[1,5] hydrogen shift"}, {"product": "OCC1(CC=S)C=CC1", "reaction_energy": 11.0, "barrier": 49.8, "error": 0.6, "type": "ring closure (ring of 4)"}, {"product": "C=CC1SCC/C1=C/O", "reaction_energy": -17.7, "barrier": 50.0, "error": 2.1}, {"product": "C=C=CC1(CO)CCS1", "reaction_energy": 11.8, "barrier": 56.0, "error": 2.1}]}

{"reactant": "C=C(C(C)=C(C)C)C(C)C=O", "reactions_kcal_mol": [{"product": "CC1=C(C(C)C=O)CC1(C)C", "reaction_energy": 1.2, "barrier": 40.7, "error": 0.5, "type": "ring closure (ring of 4)"}]}